Calculated reactions, lowest barriers found (gas phase, electronic energies; products apart; from a machine-learned potential, ±3 kJ/mol)

{"reactant": "FC#COC1=CN1", "reactions_kj_mol": [{"product": "FC1=[C-]OC2=C[NH+]12", "reaction_energy": 15, "barrier": 79, "type": "ring closure (ring of 5)"}]}


{"reactant": "OCN1NCC1O", "reactions_kj_mol": [{"product": "O=CCNNCO", "reaction_energy": -45, "barrier": 167}, {"product": "C=O.OC1CNN1", "reaction_energy": 83, "barrier": 192, "type": "loss of formaldehyde"}, {"product": "OC1CNCN1O", "reaction_energy": -25, "barrier": 321}]}


{"reactant": "CCCC(O)(Cl)CSC(C)C", "reactions_kj_mol": [{"product": "CCCC(=O)CSC(C)C.Cl", "reaction_energy": 43, "barrier": 148, "type": "loss of hydrogen chloride"}, {"product": "CCC[C@H](O)[C@@H](Cl)SC(C)C", "reaction_energy": 36, "barrier": 264}, {"product": "C=CC.CCCC(O)(Cl)CS", "reaction_energy": 106, "barrier": 305, "type": "loss of propene"}, {"product": "CC(C)SCC(=O)Cl.CCC", "reaction_energy": 48, "barrier": 381}]}